Calculated reaction energies (electronic energies, gas phase; closed-shell steps only; ±0.7 kcal/mol)

Start: CO[C@@H]1N=C(Br)[C@@]2(S)C[C@@H]12
1. COC1CCC(=S)C(Br)=N1; ΔE = -9 kcal/mol
2. CO[C@@H]1N=C(Br)C(=S)[C@H]1C; ΔE = -12 kcal/mol
3. CO[C@H](/N=C/Br)[C@@H]1CC1=S; ΔE = 31 kcal/mol